Computed reactions, easiest found (gas phase, electronic energies; products apart, ions in contact; closed-shell steps only)

C#CC1(CSC)N=C1Cl

| product | barrier (kcal/mol) | reaction energy (kcal/mol) | kind |
|---|---|---|---|
| C#CC(Cl)(C#N)CSC | 31.0 ± 2.1 | -30.4 ± 0.6 |  |
| C#C[C-](CSC)[N+]#CCl | 43.9 ± 2.1 | 8.4 ± 0.6 | ring opening |
| C#C[C@]12CSC[C@@]1(Cl)N2 | 81.4 ± 0.7 | -28.4 ± 0.7 |  |

* * *

C=CC(SC#N)C(F)(F)F

| product | barrier (kcal/mol) | reaction energy (kcal/mol) | kind |
|---|---|---|---|
| FC(F)(F)/C=C/CN=C=S | 24.2 ± 0.7 | -6.9 ± 0.7 | [3,3] sigmatropic shift |
| N#CSC/C=C/C(F)(F)F | 51.6 ± 2.1 | -2.7 ± 0.7 | [1,3] shift of a group |
| C=C=CC(F)(F)F.N=C=S | 57.7 ± 0.7 | 24.4 ± 0.7 |  |
| FC(F)(F)[C@H]1C[C@@H]1N=C=S | 61.8 ± 0.7 | -2.5 ± 0.7 |  |
| C=CC(N=C=S)C(F)(F)F | 66.3 ± 2.1 | -4.8 ± 0.7 | [1,3] shift of a group |

* * *

C=C=C=C(OC#N)C(C)=O

| product | barrier (kcal/mol) | reaction energy (kcal/mol) | kind |
|---|---|---|---|
| C=C(C#CC(C)=O)N=C=O | 21.4 ± 0.7 | -37.2 ± 0.7 | [3,3] sigmatropic shift |
| CC(=O)C12C#CCN=C1O2 | 66.4 ± 0.8 | 57.9 ± 0.7 |  |
| C=C=C=C(OC#N)C(=C)O | 69.0 ± 0.7 | 8.4 ± 0.7 | [1,3] hydrogen shift |

* * *

C#CC(NC)NC

| product | barrier (kcal/mol) | reaction energy (kcal/mol) | kind |
|---|---|---|---|
| C=C=CNC.C=N | 46.8 ± 0.5 | 14.7 ± 0.5 |  |
| CNC1[C-]=C[NH+]1C | 56.0 ± 0.5 | 47.3 ± 0.5 | ring closure (ring of 4) |
| C[NH+]1[C-]2CCNC21 | 62.5 ± 0.5 | 25.8 ± 0.5 |  |

* * *

OC(/C=C/S)c1ccc(Cl)cc1

| product | barrier (kcal/mol) | reaction energy (kcal/mol) | kind |
|---|---|---|---|
| OC(CC=S)c1ccc(Cl)cc1 | 59.0 ± 0.8 | -1.4 ± 0.8 | [1,3] hydrogen shift |
| O[C@H]1[C@H]2[C@H](S)[C@@]3(Cl)C=C[C@]21C=C3 | 72.8 ± 0.8 | 66.4 ± 0.9 |  |
| O/C(=C/CS)c1ccc(Cl)cc1 | 72.8 ± 0.8 | -4.8 ± 0.8 | [1,3] hydrogen shift |
| Clc1ccccc1.O=C/C=C/S | 86.3 ± 0.9 | 10.5 ± 0.8 |  |

* * *

CC(C)C=[N+](C)C

| product | barrier (kcal/mol) | reaction energy (kcal/mol) | kind |
|---|---|---|---|
| C=CC.C=[N+](C)C | 69.1 ± 0.5 | 28.9 ± 0.5 | loss of propene |
| C=[N+](C)CC(C)C | 84.6 ± 0.5 | 6.1 ± 0.5 | [1,3] hydrogen shift |
| CCC(C)/C=[NH+]/C | 86.5 ± 0.6 | -1.7 ± 0.5 |  |
| CCCC=[N+](C)C | 102.9 ± 0.5 | 1.4 ± 0.5 |  |